Isomers by computed energy, kJ/mol (gas phase, no zero-point energy; best shapes found; machine-learned potential, ±3 kJ/mol)

N=COC(=O)CBr  0
C=NOC(=O)CBr  150
C=NO/C(O)=C\Br  237

---

C=C=C(C)/C=C(/Cl)CNCC  0
C=C1[C-](C)C=C(Cl)C[NH+]1CC  35
C=C1C/C1=C\C(Cl)CNCC  61